Loss of hydrogen, calculated (gas phase, electronic energies; products apart, ions in contact; closed-shell steps only; ±0.5 kcal/mol)

reaction energy in kcal/mol
- C/C(=C(/O)Br)C(O)F → C/C(C(=O)Br)=C(/O)F.[H][H]: 8
- CC(CBr)=C1CC1 → C/C(=C/Br)C1=CC1.[H][H]: 50
- FC(S)Br → FC(=S)Br.[H][H]: 29
- CC1(C(O)Br)CC1 → CC1(C(=O)Br)CC1.[H][H]: 17
- N#CCC#[N+]CO → N#CCC#[N+]C=O.[H][H]: 37